Lowest calculated barriers found (gas phase, electronic energies; products apart; ±0.015 eV)

From CCC(O)Cl

| product | barrier (eV) | reaction energy (eV) |
|---|---|---|
| CCC=O.Cl | 1.44 | 0.49 |
| C/C=C\O.Cl | 1.94 | 0.86 |
| C/C=C/O.Cl | 1.96 | 0.86 |
| CC(Cl)CO | 3.06 | 0.09 |
| CC(O)CCl | 3.25 | 0.05 |
| C/C=C\Cl.O | 3.41 | 0.72 |
| C/C=C/Cl.O | 3.42 | 0.74 |
| CC.O=CCl | 3.94 | 0.55 |